Calculated reactions (gas phase, electronic energies; closed-shell steps only)

Start: C=N[C@@H]1C(=S)[C@H]1Br
  Br/C=C1\C=NCS1   barrier 18.3 ± 0.5 kcal/mol
  C=NC1S/C1=C\Br   barrier 19.1 ± 0.5 kcal/mol
  C=N/C=C/C(=S)Br   barrier 23.0 ± 2.1 kcal/mol
  C#N.SC1=CC1Br   barrier 47.0 ± 0.5 kcal/mol
  C=N[C]C(Br)C=S   barrier 49.9 ± 0.5 kcal/mol
  C=N/C=C(/Br)C=S   barrier 54.4 ± 2.1 kcal/mol

Start: ON1C[C@@H]2S[C@@]1(Cl)[C@@H]2Cl
  ON1CC(S)C(Cl)=C1Cl   barrier 44.2 ± 0.6 kcal/mol
  O[C@]1(Cl)[C@H](Cl)[C@@H]2CN1S2   barrier 51.5 ± 0.7 kcal/mol
  ON(CC=S)/C(Cl)=C/Cl   barrier 53.8 ± 0.7 kcal/mol
  ON1C=C[C@@H](Cl)[C@@]1(S)Cl   barrier 58.6 ± 2.1 kcal/mol
  Cl[C@@H]1[C@@H]2C=N[C@@]1(Cl)S2.O   barrier 68.5 ± 0.6 kcal/mol

Start: CCO[C@@](N)(O)[C@@](C)(O)F
  CCOC(=O)C(C)(O)F.N   barrier 39.3 ± 0.7 kcal/mol
  CCOC(N)(O)C(C)=O.F   barrier 44.8 ± 0.7 kcal/mol
  C=C(O)C(N)(O)OCC.F   barrier 48.8 ± 0.8 kcal/mol
  CC(O)(F)C(=N)O.CCO   barrier 54.9 ± 0.7 kcal/mol
  CCOC(=N)C(C)(O)F.O   barrier 55.0 ± 0.7 kcal/mol

Start: COCC(N)(N)CF
  COCC(=N)CN.F   barrier 52.4 ± 0.6 kcal/mol
  CO[CH-]C(N)([NH3+])CF   barrier 72.8 ± 0.6 kcal/mol
  COCC(N)([NH3+])[CH-]F   barrier 72.8 ± 0.6 kcal/mol
  N=C(N)CF.[CH2-][OH+]C   barrier 82.0 ± 0.6 kcal/mol
  CF.COCC(=N)N   barrier 83.9 ± 0.6 kcal/mol
  COC(N)(N)CCF   barrier 87.2 ± 0.6 kcal/mol
  CNC(N)(CO)CF   barrier 102.2 ± 0.6 kcal/mol

Start: CCC(C)(N)C#CCOC
  C=C=CC(C)(N)CC.C=O   barrier 48.1 ± 0.7 kcal/mol
  CCC1(C)[C-]=C(COC)[NH2+]1   barrier 54.4 ± 0.7 kcal/mol
  C=C.COCC=C=C(C)N   barrier 57.9 ± 0.7 kcal/mol
  CCC(C)([NH3+])C#C[CH-]OC   barrier 61.1 ± 0.7 kcal/mol
  C#CCOC.CCC(C)=N   barrier 70.6 ± 0.7 kcal/mol
  COC[C@@H]1CC[C@]2(C)[NH2+][C-]12   barrier 73.9 ± 0.7 kcal/mol
  C/C=C(\C)C#CCOC.N   barrier 76.8 ± 0.7 kcal/mol

Start: O=C1CCN=C2COC12
  C=C=NCCC(=O)C=O   barrier 49.2 ± 2.1 kcal/mol
  O/C1=C\OC=C=NCC1   barrier 63.9 ± 0.7 kcal/mol
  O=C1CCN2[C@@H]3CO[C@@]132   barrier 69.1 ± 2.1 kcal/mol
  [O-]C1=CC[NH+]=C2COC12   barrier 70.7 ± 0.6 kcal/mol
  OC1=CCN=C2COC12   barrier 72.8 ± 0.6 kcal/mol
  C=C/N=C1/COC1C=O   barrier 84.2 ± 0.6 kcal/mol
  O=C1CCNC2=COC12   barrier 88.3 ± 0.6 kcal/mol

Start: C=C1CCOC1(C)CC
  C=C.CC1=C(C)OCC1   barrier 58.5 ± 0.4 kcal/mol
  C=C(CC)C(=C)CCO   barrier 66.6 ± 0.4 kcal/mol
  CC/C(C)=C(\C)CC=O   barrier 75.6 ± 0.4 kcal/mol
  C[C@@H]1[C@]2(C)CCO[C@]12C   barrier 78.2 ± 2.0 kcal/mol
  C=CC(=C)C(C)(O)CC   barrier 79.2 ± 0.4 kcal/mol
  C=CCCO/C(C)=C/C   barrier 107.0 ± 0.5 kcal/mol

Start: COC1(F)C=NC(=O)S1
  COC(=S)C(F)N=C=O   barrier 31.9 ± 0.6 kcal/mol
  COC(N=C=O)C(F)=S   barrier 42.3 ± 0.6 kcal/mol
  COC1=C=NC(=O)S1.F   barrier 58.3 ± 0.7 kcal/mol
  CF.O=C1C=NC(=O)S1   barrier 75.0 ± 0.7 kcal/mol
  [C-]#[N+]C(=O)SC(F)OC   barrier 78.7 ± 0.6 kcal/mol
  COC1(F)[C]NC(=O)S1   barrier 79.9 ± 0.6 kcal/mol
  O=C1COC(F)(S)C=N1   barrier 83.8 ± 0.7 kcal/mol